Computed reactant, transition state and product (electronic energies, gas phase; ±1.6 kcal/mol)

N#Cc1ccc(C#CCC2CO2)cc1 → CC(=O)CC#Cc1ccc(C#N)cc1

Start (Å)
C -0.22 0.79 0.03
C -0.42 1.65 -0.80
C -0.65 2.67 -1.82
C 0.05 -0.23 0.99
C 1.21 -1.01 0.88
C 1.47 -2.01 1.80
C 0.58 -2.24 2.85
C 0.85 -3.27 3.81
N 1.07 -4.10 4.58
C -0.58 -1.47 2.97
C -0.84 -0.47 2.04
C -0.39 2.18 -3.23
C -0.40 0.77 -3.59
O 0.83 1.49 -3.45
H -0.00 3.53 -1.62
H -1.68 3.03 -1.76
H 1.89 -0.82 0.06
H 2.36 -2.61 1.72
H -1.27 -1.65 3.78
H -1.74 0.13 2.12
H -0.63 2.91 -3.99
H -0.64 0.49 -4.61
H -0.58 0.03 -2.83

Saddle point (Å), 63 kcal/mol above the start
C -0.28 0.71 0.02
C -0.49 1.51 -0.87
C -0.70 2.45 -1.96
C -0.01 -0.23 1.06
C 1.04 -1.14 0.92
C 1.31 -2.06 1.93
C 0.53 -2.07 3.09
C 0.81 -3.01 4.13
N 1.04 -3.77 4.97
C -0.52 -1.16 3.24
C -0.79 -0.24 2.23
C -0.05 1.95 -3.26
C -0.64 0.71 -3.82
O 1.29 1.95 -3.29
H -0.24 3.41 -1.71
H -1.77 2.61 -2.11
H 1.64 -1.13 0.02
H 2.12 -2.76 1.82
H -1.11 -1.17 4.14
H -1.60 0.46 2.33
H -0.31 2.68 -4.07
H -1.52 0.76 -4.43
H -0.00 -0.16 -3.92

Product (Å), -28 kcal/mol from the start
C -0.02 0.82 0.07
C 0.03 1.72 -0.74
C 0.13 2.77 -1.74
C -0.08 -0.23 1.03
C 0.89 -1.25 1.02
C 0.83 -2.28 1.94
C -0.20 -2.31 2.89
C -0.25 -3.38 3.84
N -0.30 -4.24 4.61
C -1.16 -1.30 2.91
C -1.10 -0.27 1.99
C 0.66 2.27 -3.08
C -0.03 1.08 -3.69
O 1.58 2.83 -3.62
H 0.79 3.57 -1.40
H -0.86 3.21 -1.91
H 1.68 -1.22 0.28
H 1.57 -3.07 1.93
H -1.95 -1.33 3.65
H -1.84 0.51 2.00
H -1.05 1.36 -3.97
H -0.11 0.27 -2.97
H 0.50 0.76 -4.58

Changing bonds at start, saddle and product (Å; atoms numbered as listed): C12–H21 1.08, 1.12, 2.13; C13–O14 1.43, 2.35, 2.38; C13–H21 2.19, 2.01, 1.09